Calculated reactions, lowest barriers found (gas phase, no zero-point energy; relative to separate molecules; products apart, ions in contact; closed-shell steps only; machine-learned potential)

reactant: NCNO.O=NSC1CN1
product: NCNOCC(N)SN=O
barrier: 2.53 ± 0.03 eV
reaction energy: -1.27 ± 0.03 eV

reactant: C/C=C(\CBr)C(C)=O
product: Br.C=CC(=C)C(C)=O
barrier: 1.79 ± 0.02 eV
reaction energy: +0.98 ± 0.02 eV

reactant: C/C=C(\CBr)C(C)=O
product: C[C@H]1/C(=C\Br)[C@@]1(C)O
barrier: 2.85 ± 0.09 eV
reaction energy: +1.56 ± 0.02 eV

reactant: C/C=C(\CBr)C(C)=O
product: C=C(O)/C(=C/C)CBr
barrier: 2.92 ± 0.03 eV
reaction energy: +0.52 ± 0.02 eV

reactant: C/C=C(\CBr)C(C)=O
product: C[C@H]1CC(=O)[C@@H]1CBr
barrier: 3.68 ± 0.03 eV
reaction energy: +0.25 ± 0.02 eV

reactant: C/C=C(\CBr)C(C)=O
product: C=C/C(CBr)=C(\C)O
barrier: 3.90 ± 0.03 eV
reaction energy: +0.44 ± 0.02 eV

reactant: N=C(O)C#C/C=N/N
product: N/N=C/C#CC(N)=O
barrier: 1.52 ± 0.02 eV
reaction energy: -0.48 ± 0.02 eV

reactant: N=C(O)C#C/C=N/N
product: N.N#CC#CC(=N)O
barrier: 2.50 ± 0.02 eV
reaction energy: -0.65 ± 0.02 eV

reactant: N=C(O)C#C/C=N/N
product: N=C=C=C=C=NN.O
barrier: 3.73 ± 0.03 eV
reaction energy: +2.15 ± 0.03 eV

reactant: N=C(O)C#C/C=N/N
product: N/N=C/C=C1N=C/1O
barrier: 3.98 ± 0.03 eV
reaction energy: +0.87 ± 0.02 eV

reactant: N=C(O)C#C/C=N/N
product: N=NC=C=CC(=N)O
barrier: 4.21 ± 0.02 eV
reaction energy: +0.13 ± 0.02 eV

reactant: N=C(O)C#C/C=N/N
product: C#C/C=N/N.N#CO
barrier: 4.65 ± 0.03 eV
reaction energy: +1.29 ± 0.02 eV

reactant: C=COCC1CC[SiH2]N=N1
product: C=C1CC[SiH2]N=N1.CC=O
barrier: 2.04 ± 0.03 eV
reaction energy: +0.13 ± 0.03 eV

reactant: C=COCC1CC[SiH2]N=N1
product: C=COCC1CC[SiH]=[NH+][N-]1
barrier: 2.50 ± 0.03 eV
reaction energy: +0.78 ± 0.03 eV

reactant: C=CC(=S)SCN=C
product: C=NCSC1=CCS1
barrier: 1.57 ± 0.02 eV
reaction energy: +0.46 ± 0.02 eV

reactant: C=CC(=S)SCN=C
product: S=C1CCCN=CS1
barrier: 1.80 ± 0.03 eV
reaction energy: -0.89 ± 0.02 eV

reactant: C=CC(=S)SCN=C
product: C1=C2SCN(CC1)S2
barrier: 1.85 ± 0.03 eV
reaction energy: +0.75 ± 0.02 eV

reactant: C=CC(=S)SCN=C
product: [CH2-]/N=C/[S+]1S/C1=C/C
barrier: 2.20 ± 0.03 eV
reaction energy: +1.32 ± 0.02 eV

reactant: C=CC(=S)SCN=C
product: C=C=C(S)SCN=C
barrier: 2.83 ± 0.03 eV
reaction energy: +1.06 ± 0.02 eV

reactant: CO[C@H]1N[C@@H]1C.O=NC1=CN1
product: COC1N=C1C.O=NC1CN1
barrier: 1.04 ± 0.04 eV
reaction energy: -1.93 ± 0.03 eV

reactant: CO[C@H]1N[C@@H]1C.O=NC1=CN1
product: C[C@H]1N[C@@H]1OC[C@@H]1N/C1=N/O
barrier: 1.39 ± 0.09 eV
reaction energy: -3.17 ± 0.03 eV

reactant: CO[C@H]1N[C@@H]1C.O=NC1=CN1
product: CO[C@H]1N[C@@]1(C)[C@@H]1N/C1=N/O
barrier: 1.69 ± 0.03 eV
reaction energy: -3.33 ± 0.03 eV

reactant: CC[C@](N)(C=C=N)[C@@H](Br)CF
product: CC/C(=C\C#N)C(Br)CF.N
barrier: 1.83 ± 0.04 eV
reaction energy: -0.47 ± 0.03 eV

reactant: CC[C@](N)(C=C=N)[C@@H](Br)CF
product: CCC([NH3+])(C=C=N)/C=C\F.[Br-]
barrier: 2.73 ± 0.03 eV
reaction energy: +0.41 ± 0.03 eV

reactant: CC[C@](N)(C=C=N)[C@@H](Br)CF
product: CC/C(C=C=N)=C(\Br)CF.N
barrier: 2.81 ± 0.03 eV
reaction energy: +0.60 ± 0.03 eV

reactant: CC[C@](N)(C=C=N)[C@@H](Br)CF
product: CC/C(N)=C/C=N.F/C=C/Br
barrier: 2.82 ± 0.03 eV
reaction energy: +0.35 ± 0.03 eV

reactant: CC[C@](N)(C=C=N)[C@@H](Br)CF
product: C=C(Br)C(N)(C=C=N)CC.F
barrier: 2.87 ± 0.03 eV
reaction energy: +0.57 ± 0.03 eV

reactant: CC[C@](N)(C=C=N)[C@@H](Br)CF
product: CC[C@](N)(CC#N)[C@@H](Br)CF
barrier: 2.87 ± 0.03 eV
reaction energy: -1.07 ± 0.03 eV

reactant: CC[C@](N)(C=C=N)[C@@H](Br)CF
product: N=C1CC[C@@](N)([C@@H](Br)CF)C1
barrier: 3.14 ± 0.03 eV
reaction energy: -1.13 ± 0.03 eV

reactant: CC[C@](N)(C=C=N)[C@@H](Br)CF
product: CC.N=C=CC(=N)C(Br)CF
barrier: 4.49 ± 0.03 eV
reaction energy: +0.62 ± 0.03 eV

reactant: N=CS/C(CN)=C(/Br)CN
product: C#N.NCC(=S)C(Br)CN
barrier: 1.48 ± 0.03 eV
reaction energy: +0.30 ± 0.03 eV

reactant: N=CS/C(CN)=C(/Br)CN
product: C=N.N/C=C(\Br)C(=S)CN
barrier: 2.32 ± 0.03 eV
reaction energy: +0.51 ± 0.03 eV

reactant: N=CS/C(CN)=C(/Br)CN
product: N/C=C1\SCNC1(Br)CN
barrier: 2.78 ± 0.09 eV
reaction energy: -0.96 ± 0.03 eV